Easiest reactions found, calculated (gas phase, no zero-point energy; reactants and products apart; closed-shell steps only; machine-learned potential)

# C/C=C(\CC)SC=O
  CCC(=S)C(C)C=O   reaction energy 2.5 ± 0.6 kcal/mol   barrier 41.5 ± 0.6 kcal/mol  ([1,3] shift of a group)
  C=C[C@@]1(CC)S[C@H]1O   reaction energy 12.4 ± 0.6 kcal/mol   barrier 57.9 ± 0.6 kcal/mol
  CC#CCC.OC=S   reaction energy 35.1 ± 0.6 kcal/mol   barrier 62.1 ± 0.6 kcal/mol
  C/C=C1\SCOC1C   reaction energy 2.8 ± 0.6 kcal/mol   barrier 76.5 ± 0.6 kcal/mol
  C/C=C1/SCOC1C   reaction energy 5.0 ± 0.6 kcal/mol   barrier 78.4 ± 0.6 kcal/mol


# CC(=O)[N+]#C/C=C/[Si](C)(C)C
  C=C(O)[N+]#C/C=C/[Si](C)(C)C   reaction energy 11.5 ± 0.8 kcal/mol   barrier 78.8 ± 0.8 kcal/mol  ([1,3] hydrogen shift)


# O[C@@]12C[C@@H](CS1)O2
  C=C(O)SCC=O   reaction energy -4.1 ± 0.5 kcal/mol   barrier 34.4 ± 0.5 kcal/mol
  O=C1CC(CS)O1   reaction energy -19.6 ± 0.6 kcal/mol   barrier 41.0 ± 0.5 kcal/mol
  OC1=CC(CS)O1   reaction energy 13.2 ± 0.5 kcal/mol   barrier 41.4 ± 0.5 kcal/mol
  O=C(O)C/C=C\S   reaction energy -26.6 ± 0.5 kcal/mol   barrier 41.7 ± 0.5 kcal/mol
  CC1CSC(=O)O1   reaction energy -38.2 ± 0.5 kcal/mol   barrier 70.1 ± 0.5 kcal/mol


# C[C@@H]1C[C@@]1(C)CCCCl
  CC(C)=C(C)CCCCl   reaction energy -7.2 ± 0.6 kcal/mol   barrier 69.2 ± 0.6 kcal/mol
  C=C(C)C(C)CCCCl   reaction energy -6.2 ± 0.6 kcal/mol   barrier 70.1 ± 2.1 kcal/mol
  C=CCl.CC1CC1(C)C   reaction energy 25.6 ± 0.6 kcal/mol   barrier 93.2 ± 2.1 kcal/mol


# C[Si](C)(C)CO.S=CCCOCl
  C[Si](C)(C)COSCCCOCl   reaction energy -9.6 ± 0.8 kcal/mol   barrier 46.8 ± 0.8 kcal/mol  (addition)


# CC(=O)C1=CCOC2=C1NC2
  C=C/C(C(C)=O)=C1/NCC1=O   reaction energy -20.8 ± 0.8 kcal/mol   barrier 14.4 ± 0.8 kcal/mol  (ring opening)
  C=C1OCC=C(C(C)=O)C1=N   reaction energy -26.8 ± 0.8 kcal/mol   barrier 27.5 ± 0.8 kcal/mol  (ring opening)


# C=C1CCN1O.CN1C(N)=C1O
  CN1C(N)=C1OC1(C)CCN1O   reaction energy -23.1 ± 0.8 kcal/mol   barrier 19.2 ± 0.8 kcal/mol  (addition)


# O=C/C=C1\PCP1C=O
  O=CP12=P(=C1/C=C\O)C2   reaction energy 0.2 ± 0.6 kcal/mol   barrier 22.7 ± 0.6 kcal/mol
  O=CP12=P3(C1)OC=CC23   reaction energy 16.0 ± 0.7 kcal/mol   barrier 44.1 ± 0.7 kcal/mol
  O=CP12=P(=C1C1CO1)C2   reaction energy 19.8 ± 0.7 kcal/mol   barrier 66.0 ± 2.1 kcal/mol


# N#CC1=CCCOC1
  C=CC(=C)C#N.C=O   reaction energy 29.9 ± 0.6 kcal/mol   barrier 53.5 ± 0.6 kcal/mol  (retro-[4+2] cycloaddition)
  C=C/C=C(/C#N)CO   reaction energy 10.9 ± 0.6 kcal/mol   barrier 71.1 ± 0.6 kcal/mol
  C=C(C#N)CCC=O   reaction energy 0.8 ± 0.6 kcal/mol   barrier 73.5 ± 0.6 kcal/mol
  CC/C=C(/C#N)C=O   reaction energy 1.5 ± 0.6 kcal/mol   barrier 93.2 ± 2.1 kcal/mol
  N=C=C1CO[C@@H]2C[C@H]12   reaction energy 40.9 ± 0.6 kcal/mol   barrier 111.2 ± 0.6 kcal/mol


# N/C(Br)=C(/O)Cl.S=C(Cl)N1CS1
  Cl.O/C(Cl)=C(\Br)NC(=S)N1CS1   reaction energy -16.5 ± 0.8 kcal/mol   barrier 20.0 ± 0.8 kcal/mol
  N=C(Br)C(O)(Cl)SCNC(=S)Cl   reaction energy -51.6 ± 0.8 kcal/mol   barrier 20.4 ± 2.2 kcal/mol
  N[C@@](Br)(S[C@H](Cl)N1CS1)C(=O)Cl   reaction energy -31.5 ± 0.8 kcal/mol   barrier 21.8 ± 0.8 kcal/mol  (addition)
  NC(Br)(C(=O)Cl)C([S-])(Cl)[NH+]1CS1   reaction energy -13.0 ± 0.8 kcal/mol   barrier 24.6 ± 0.8 kcal/mol  (addition)
  N=C(Br)[C@@](O)(Cl)S[C@H](Cl)N1CS1   reaction energy -12.5 ± 0.8 kcal/mol   barrier 30.5 ± 0.8 kcal/mol  (addition)


# CN(C)C12[BH2-][S+]1C=NC2
  C[N+]1(C)C=NCC12[BH2-]S2   reaction energy 3.4 ± 0.6 kcal/mol   barrier 48.7 ± 0.6 kcal/mol  ([1,3] shift of a group)
  CN(C)C12[BH2-][S+]1[C]NC2   reaction energy 24.0 ± 0.6 kcal/mol   barrier 72.8 ± 0.6 kcal/mol  ([1,2] hydrogen shift)


# C/C(C=O)=C(/NO)ON
  CC(=C/O)/C(=N/O)ON   reaction energy -4.5 ± 0.6 kcal/mol   barrier 5.1 ± 0.6 kcal/mol  ([1,5] hydrogen shift)
  C/C(=C/O)C1(ON)NO1   reaction energy 9.1 ± 0.7 kcal/mol   barrier 27.5 ± 0.6 kcal/mol
  C[C@@H](C=O)[C@]1(ON)NO1   reaction energy 6.2 ± 0.6 kcal/mol   barrier 59.1 ± 0.7 kcal/mol